Loss of water: 14 computed examples (gas phase, electronic energies; products apart; closed-shell steps only; from a machine-learned potential)

(reaction energy; eV)
- CN(O)/C(=C\O)SN=C=O → C/N=C(/C=O)SN=C=O.O: -1.12 ± 0.03
- CCC(C)(O)C(C)(O)O → CCC(C)(O)C(C)=O.O: 0.37 ± 0.02
- C=C([SiH3])NC(C)(N)O → C=C([SiH3])/N=C(\C)N.O: 0.38 ± 0.02
- N=C(O)CCc1ccccc1 → N#CCCc1ccccc1.O: 0.37 ± 0.03
- N=C(O)CN → N#CCN.O: 0.48 ± 0.02
- CC(=O)OCC(=N)O → CC(=O)OCC#N.O: 0.58 ± 0.02
- CC#CCC(=N)O → CC#CCC#N.O: 0.56 ± 0.02
- CC1(O)CC/C1=C\Br → CC1=CC/C1=C\Br.O: 0.70 ± 0.02
- CC1CN(CO)C1 → C1CN2CC1C2.O: 0.49 ± 0.02
- C[C@H]1NCN=C(Br)[C@@H]1O → CC1C=C(Br)N=CN1.O: 0.21 ± 0.03
- O=C(O)CC1CN=NN1 → O.O=C=CC1CN=NN1: 1.74 ± 0.03
- N=C(O)CCl → N=C=CCl.O: 1.74 ± 0.02
- CN(C)CC(=N)O → CN(C)C=C=N.O: 1.71 ± 0.02
- CC(=O)OCC(=N)O → CC(=O)OC=C=N.O: 1.85 ± 0.02